Isomers by computed energy, kcal/mol (gas phase, electronic energies; best shapes found; from a machine-learned potential)

| isomer | energy |
|---|---|
| N=C1CC[SiH2]C1=O | 0.0 |
| CC[SiH2]C(=O)C#N | 3.3 ± 0.5 |
| N=C1CC[SiH]=C1O | 14.7 ± 0.5 |
| [NH2+]=C1CC[SiH]=C1[O-] | 20.2 ± 0.7 |

| isomer | energy |
|---|---|
| COC1=C[C@@H](C)[C@@H](N)N=C1C | 0.0 |
| CC=C=C(OC)C(C)/N=C/N | 30.5 ± 0.8 |
| C/C=N/[C@@H](N)[C@@H](C)C#COC | 47.7 ± 0.8 |

| isomer | energy |
|---|---|
| CC1NCCC1=S | 0.0 |
| CC1(S)C=CCN1 | 2.3 ± 0.5 |
| CC1NCC=C1S | 4.0 ± 0.5 |
| C[C@@H]1NC[C@@H]2S[C@H]12 | 6.0 ± 0.5 |
| C/C=N/C/C=C/S | 15.8 ± 0.5 |
| C=C/C(S)=C\CN | 16.5 ± 0.5 |
| C/C=N\C/C=C/S | 19.0 ± 0.5 |

| isomer | energy |
|---|---|
| C#C[C-](CO)[N+]#N | 0.0 |
| C#CC1(N=N)CO1 | 22.5 ± 0.5 |
| N=NC1=C=COC1 | 31.5 ± 0.5 |

| isomer | energy |
|---|---|
| B[C@@H]1COCC(=O)[C@@H]1C | 0.0 |
| BC(=C)C(C)C(=O)CO | 2.8 ± 0.7 |
| C=[O+][BH2-]C(=C)C(C)C=O | 12.8 ± 0.7 |
| C[C@@H](C(=O)CO)[C@H]1BC1 | 15.5 ± 0.7 |
| BC(=C)[C@@H](C)[C@]1(O)CO1 | 22.4 ± 0.7 |
| B=C1CO[C@@H](CO)[C@H]1C | 28.7 ± 0.7 |

| isomer | energy |
|---|---|
| C=C/C(F)=C(\C)CC | 0.0 |
| C=C(CC)/C(F)=C\C | 3.1 ± 0.6 |
| C/C=C(/F)C1(C)CC1 | 8.7 ± 0.6 |
| CCC1(C)C(C)=C1F | 37.0 ± 0.6 |

| isomer | energy |
|---|---|
| CCCC(=O)C1C=CC1 | 0.0 |
| C=C1CC1C(=O)CCC | 6.3 ± 0.4 |
| C#CC/C=C(\O)CCC | 13.6 ± 0.4 |
| C=C1CC1/C(O)=C\CC | 19.8 ± 0.4 |
| CCC[C@]1(O)[C@]23C[C@]12C3 | 45.5 ± 0.4 |

| isomer | energy |
|---|---|
| C=C=C[C@@H]1C=CC=C[C@H]1C#N | 0.0 |
| C#CC[C@H]1C=C[C@H](C#N)C=C1 | 2.0 ± 0.8 |
| N#C[C@@H]1C=C[C@H]2C=C=C[C@H]2C1 | 32.9 ± 2.1 |

| isomer | energy |
|---|---|
| C[C@@H](N)C(=N)[C@H](O)C=O | 0.0 |
| C[C@@H]1ON/C(=C\N)[C@@H]1O | 34.6 ± 0.6 |
| C[C@@H]1ON[C@]2(CN)O[C@H]12 | 47.6 ± 0.6 |
| C=CC(O)/C(=C/N)NO | 48.9 ± 0.6 |

| isomer | energy |
|---|---|
| C#CC(=O)C1=C(N)CCC1 | 0.0 |
| C#C/C(O)=C1\CCCC1=N | 5.2 ± 0.7 |
| C=C=C(O)C1=CCCC1=N | 9.7 ± 0.7 |
| C=C1C(=O)C12CCCC2=N | 26.4 ± 0.7 |
| C#CC(=O)C(=C=N)CCC | 29.6 ± 0.7 |
| [NH2+]=C1CCCC12C=C=C2[O-] | 65.9 ± 0.8 |